Computed activation energies (gas phase, no zero-point energy; relative to separate molecules; closed-shell steps only)

Start: [NH+]#CN(Cc1ccncc1)[B-](F)(F)F
- N=C(F)N(Cc1ccncc1)B(F)F: barrier 27.2 ± 1.0 kcal/mol
- C=C1C=CN=CC1[NH+]=C=N[B-](F)(F)F: barrier 48.6 ± 1.0 kcal/mol
- F[B-](F)(F)N1CC2=C[C@@H]3N=C[C@H]2C1=[NH+]3: barrier 74.4 ± 1.0 kcal/mol

---

Start: CCCC(N)(S)N(C)C
- CCCC(N)([S-])[NH+](C)C: barrier 26.3 ± 0.6 kcal/mol
- CCCC([NH3+])([S-])N(C)C: barrier 31.4 ± 0.6 kcal/mol
- CCCC(=S)N(C)C.N: barrier 34.4 ± 0.6 kcal/mol
- CCCC(=N)S.CNC: barrier 55.7 ± 0.6 kcal/mol
- CCC(N)(CS)N(C)C: barrier 72.2 ± 0.6 kcal/mol

---

Start: C/C=C(/S)CS.CC(=O)C(=O)S
- CC(=O)[C@@](S)(CS)[C@@H](C)C(=O)S: barrier 58.4 ± 0.8 kcal/mol
- C/C=C(/S)CS.C=C(O)C(=O)S: barrier 62.1 ± 0.8 kcal/mol

---

Start: C[C@@]12C(=C=O)[C@@H]1[C@H]2N
- CC(=C=C=O)/C=C\N: barrier 33.3 ± 0.6 kcal/mol
- C[C@]12C(=[NH2+])[C@H]1/C2=C\[O-]: barrier 44.0 ± 0.6 kcal/mol
- C=C1[C@H](N)[C@H]1C=C=O: barrier 73.3 ± 0.8 kcal/mol

---

Start: CC1=NC=C(Cl)NO1
- CC(=O)/N=C\C(=N)Cl: barrier 14.2 ± 0.6 kcal/mol
- C=C1NC=C(Cl)NO1: barrier 67.6 ± 0.6 kcal/mol

---

Start: CC1=CNOP(=N[S-])=[O+]1.O=C[S+]1[BH2-]C1
- Cc1c[nH]op(N2[BH2-]C[S+](C=O)S2)o1: barrier 10.5 ± 2.2 kcal/mol

---

Start: CC(C)CC[SiH3]
- CC1CC[SiH2]C1.[H][H]: barrier 81.5 ± 0.4 kcal/mol
- C=CC.CC[SiH3]: barrier 111.8 ± 0.5 kcal/mol
- CC(C)(C)C[SiH3]: barrier 125.0 ± 0.5 kcal/mol

---

Start: S=C1C[C@@H]2OCC[C@H]12
- C1=COCC1.C=C=S: barrier 40.6 ± 0.6 kcal/mol
- C=C(S)C1=COCC1: barrier 48.0 ± 0.6 kcal/mol
- OCCC1C=CC1=S: barrier 57.5 ± 0.6 kcal/mol
- SC1=C[C@@H]2OCC[C@H]12: barrier 59.9 ± 0.6 kcal/mol
- S=CCC1C=CCO1: barrier 66.7 ± 0.6 kcal/mol
- C=C[C@@H]1C(=S)C[C@@H]1O: barrier 85.2 ± 0.6 kcal/mol

---

Start: CC[C@@]1(C(=O)CBr)C[C@@H]1F
- CC/C(=C/CF)C(=O)CBr: barrier 69.1 ± 0.7 kcal/mol
- CC[C@@]1(/C(O)=C/Br)C[C@@H]1F: barrier 70.0 ± 0.7 kcal/mol
- CC[C@H]1C[C@@H]1F.O=C=CBr: barrier 84.9 ± 0.7 kcal/mol

---

Start: CCC[C@@](C)(S)[C@H](C)Cl
- C=CC(C)(S)CCC.Cl: barrier 50.7 ± 0.6 kcal/mol
- C=C(CCC)C(C)Cl.S: barrier 65.2 ± 0.7 kcal/mol
- CC/C=C(/C)C(C)Cl.S: barrier 65.8 ± 0.6 kcal/mol
- CCC/C(C)=C(/C)Cl.S: barrier 69.2 ± 0.6 kcal/mol
- CC(=S)C(C)Cl.CCC: barrier 75.2 ± 0.6 kcal/mol
- C=C.CC(Cl)C(C)(C)S: barrier 95.5 ± 2.1 kcal/mol

---

Start: C[C@@H]1CCN[C@@H](C)[C@@H]1F
- CC1=CC(C)CCN1.F: barrier 62.4 ± 0.6 kcal/mol
- C=C[C@H](F)[C@H](C)CCN: barrier 68.9 ± 0.6 kcal/mol
- C[C@@H]1[CH-]C[NH2+][C@@H](C)[C@@H]1F: barrier 77.1 ± 0.7 kcal/mol
- C[C@@H]1CC[NH2+][C@@H](C)[C-]1F: barrier 78.4 ± 0.6 kcal/mol
- C.C[C@@H]1CCN=C[C@@H]1F: barrier 85.3 ± 2.1 kcal/mol

---

Start: C[C@@H]1CC(F)=C([C@@H](C)N)C1
- C=CC1=C(F)CC(C)C1.N: barrier 71.1 ± 0.7 kcal/mol
- C[C@H]1C[C@@]2([C@@H](C)N)[C@@H]1[C@@H]2F: barrier 87.9 ± 2.1 kcal/mol
- C[C@H]1C[C@]2([C@@H](C)N)[C@H]1[C@H]2F: barrier 88.4 ± 2.1 kcal/mol